Isomers by computed energy, kcal/mol (electronic energies, gas phase; best shapes found; ±0.6 kcal/mol)

C=C1SN[C@@H](O)[C@]1(C)Br < C=C1SNOCC1(C)Br < C[C@@]1(Br)CON2S[C@]21C < C[C@]1(Br)CON2S[C@]21C < C=C1S[NH+]([O-])CC1(C)Br < C#CC(C)(Br)CONS
0.0, 42.4, 44.4, 46.1, 57.7, 77.7

C[Si](C)(C)N(C(=O)O)C(F)(F)F < C[Si](C)(C)O/C(O)=N/C(F)(F)F < C[Si](C)(C)/N=C(\O)OC(F)(F)F
0.0, 0.3, 19.2

C=NC(=N)CCC=N < CN1[C@@H]2CC[C@H]1N=N2 < C=NC1CCC=NN1 < C1=CN2CNC(C1)N2 < C=NC1CC[C]NN1
0.0, 4.0, 6.7, 10.8, 48.5

OC1=NCC1(O)P < C=C(P)/C(O)=N/O < O=C=C(P)CNO < O=NC/C(P)=C/O < O[C@@]12ON1C[C@H]2P < OC1=C(P)CN1O
0.0, 11.8, 25.4, 36.3, 38.6, 39.2

CC(=O)N([SiH3])C(=O)O < O=CCN([SiH3])C(=O)O < O=C(O)/N=C\CO[SiH3] < O=C(O)N([SiH3])C1CO1 < O=CCO/C(O)=N/[SiH3]
0.0, 17.1, 24.2, 37.8, 39.5

N#CCCC#CCCCl < C#C/C(CCCl)=N\C=C < C#C/N=C(\C=C)CCCl < C=C=NC(=C=C)CCCl < C#CC1(CCCl)N=C1C
0.0, 22.6, 24.8, 31.3, 35.3